Ring opening: 13 computed examples (gas phase, electronic energies; closed-shell steps only; machine-learned potential)

barrier, reaction energy in kcal/mol
- CCC1=C(C(C)=O)CC1 → C=C(CC)C(=C)C(C)=O: 35.6 ± 0.4, -2.5 ± 0.4
- O=C1CC=C1OC(=S)Cl → C=CC(=C=O)OC(=S)Cl: 33.8 ± 0.6, 6.6 ± 0.6
- CC1=C=CN=C1 → C#[N+][CH-]C#CC: 32.2 ± 2.0, -6.1 ± 2.0
- O=NCC1=CPS1 → O=NCC(=S)C=P: 27.3 ± 0.5, 14.8 ± 0.5
- COC1=C([O-])N=[NH+]C1 → C=C(OC)C(=O)N=N: 22.6 ± 2.1, -8.9 ± 2.1
- NN1CC1(O)Br → [CH2-]/[N+](N)=C(\O)Br: 44.2 ± 0.5, 22.3 ± 0.4
- CCCOC(SCl)C1=CCC1 → C=CC(=C)C(OCCC)SCl: 36.5 ± 0.8, -8.9 ± 0.8
- ClC#C[C@@H]1C[C@@H]2N[C@H]12 → ClC#CC1[CH-][NH+]=CC1: 44.6 ± 2.1, 2.9 ± 0.6
- CCP1C(=S)[C@@]2(F)C[C@@H]12 → CC[P+]1=CCC(F)=C1[S-]: 22.1 ± 2.1, 16.5 ± 2.1
- CN1CN(CS)C1=O → C=[N+](C)/C([O-])=N/CS: 44.3 ± 0.6, 20.7 ± 0.6
- OC#CC1=COC1CO → O=C/C(C#CO)=C\CO: 31.5 ± 0.4, -19.1 ± 0.4
- C=CC1=CC(N)C1 → C=CC(=C)/C=C\N: 40.4 ± 0.5, -10.3 ± 0.5
- C=C(ON)[C@@H](C=O)[C@H]1C=NC1 → C=N/C=C/C(C=O)C(=C)ON: 35.1 ± 0.8, -4.1 ± 0.8